Hydrogen shift, calculated (gas phase, electronic energies; closed-shell steps only; machine-learned potential, ±2 kJ/mol)

(barrier, reaction energy; kJ/mol)
C=CC1(C)CCCN1C → C=CC1(C)C[CH-]C[NH+]1C: 313, 293
CC1=C(Cl)N=CNC1 → CC1=C(Cl)NC=[NH+][CH-]1: 258, 150
C1[SiH2]NC2=C1C2 → C1[SiH]=[NH+][C-]2CC12: 233, 49
CC1ONCNC1(C)C → C[C-]1ONC[NH2+]C1(C)C: 319, 303
CC[C@@H]1CNC[C@H]1C → CCC1C[NH2+]C[C-]1C: 316, 289
NN1C=CCCC1=O → N[N+]1=CCCC=C1[O-]: 256, 141
CCC1=C(O)C(C)CS1 → CCC1=C(O)[C-](C)C[SH+]1: 267, 235
NC1=CC(N)(Cl)[SH+][BH2-]1 → NC1(Cl)CC(=[NH2+])[BH2-]S1: 111, -53
N#CC1=NOCN1 → N#CC1[N-]OC=[NH+]1: 288, 152
C[C@@H]1N[C@H](Cl)CS1 → C[C@@H]1[NH2+][C@H](Cl)[CH-]S1: 320, 285
N#CC1=NOCN1 → N#CC1=N[OH+]C[N-]1: 276, 165
N#CC1=NOCN1 → N#C[C-]1NOC=[NH+]1: 299, 190